[1,3] shift of a group: 15 computed examples (gas phase, no zero-point energy; closed-shell steps only)

barrier, reaction energy in kcal/mol
- C=C1OC1(S)CCC → CCCC1(S)CC1=O: 17.6 ± 0.6, -6.2 ± 0.6
- C/C(N)=C1/ONCC1(Cl)Br → CC(N)(Br)C1=C(Cl)CNO1: 21.0 ± 0.7, 0.2 ± 0.7
- CC(=C=O)[C@@](C)(N)[C@@](C)(S)Cl → C/C(C(N)=O)=C(\C)C(C)(S)Cl: 36.8 ± 0.8, -17.9 ± 0.8
- CON(C)C#CN=C(C)C → CN=C=C(N=C(C)C)OC: 37.5 ± 2.1, -41.1 ± 0.7
- C=C(F)[C@@](O)(Cl)[C@@H](C)N → CC(N)/C(O)=C(/F)CCl: 38.8 ± 0.6, 2.0 ± 0.6
- C=CC(F)Br → F/C=C/CBr: 43.6 ± 2.0, -0.7 ± 0.3
- BC(O)=C=C(F)F → BC#CC(O)(F)F: 52.9 ± 0.5, -20.4 ± 0.5
- C1=NP2CSC=C2NC1 → S=CC12CP1N=CCN2: 54.0 ± 2.1, 16.9 ± 0.7
- C=C=N/N=C(\C)SC → C=C=NN(C)C(C)=S: 60.1 ± 0.6, -1.2 ± 0.6
- CCOC(C)=C=C(N)CC → CC/C(N)=C(/CC)C(C)=O: 61.6 ± 0.7, -36.0 ± 0.7
- N[C@@]1(N=C=O)CCC[C@@H]1F → NC1=NC(=O)C(F)CCC1: 69.2 ± 0.7, 1.2 ± 0.7
- COC(=O)[C@@H]1CCC[C@H]1N[N+](=O)[O-] → COC(=O)[C@@H]1CCC[C@H]1O[N+](=N)[O-]: 69.5 ± 0.9, 12.6 ± 0.9
- C/C=C\C=C(/O)OC → C/C=C\C(C)C(=O)O: 74.2 ± 2.0, -30.9 ± 0.3
- CC/C=C(/OC)C(O)CC → CC[C@@H](C)C(=O)[C@H](O)CC: 75.6 ± 0.4, -23.8 ± 0.4
- C[C@@H]1C=C(C#N)[C@@H](C)C1 → C/C=C(/C#N)[C@@H]1C[C@@H]1C: 86.2 ± 2.1, 24.1 ± 0.6